Calculated reactions, lowest barriers found (gas phase, no zero-point energy; products apart)

From C=C(CBr)COC

| product | barrier (kcal/mol) | reaction energy (kcal/mol) | kind |
|---|---|---|---|
| C=C(C)CBr.C=O | 50.5 ± 0.5 | 7.8 ± 0.5 | loss of formaldehyde |
| CC1(CBr)COC1 | 96.2 ± 0.5 | -1.1 ± 0.5 |  |
| C#CCBr.COC | 113.8 ± 2.1 | 42.0 ± 0.5 |  |